Calculated reactions, lowest barriers found (gas phase, electronic energies; products apart; closed-shell steps only)

product, barrier, reaction energy (kJ/mol)

Reactions of C/N=N\C(=O)C1(O)CO1
C=N/N=C(\O)C1(O)CO1	135 ± 3	-61 ± 3

Reactions of O=c1[nH][nH]c(=S)o1
O=c1[nH]nc(S)o1	166 ± 2	-11 ± 2
N=C=O.O=C1NS1	226 ± 2	100 ± 2
O=C(O)NN=C=S	242 ± 2	20 ± 2
O=C=NNC(O)=S	242 ± 2	39 ± 2
Oc1n[nH]c(=S)o1	244 ± 2	17 ± 2
O=C=NNC(=O)S	266 ± 2	33 ± 2
O=c1[nH][nH]c(=O)s1	274 ± 2	-37 ± 2

Reactions of CC(CC#CP)CCN
CC(CCN)CC1=CP1	233 ± 9	19 ± 3
CC(CC=C=P)CCN	251 ± 3	-2 ± 3
C=C=CP.C=CCCN	267 ± 3	120 ± 3
C=CC(C)CC#CP.N	300 ± 3	61 ± 3
CC1CCNC=C(P)C1	366 ± 9	-113 ± 3